Loss of ammonia: 12 computed examples (gas phase, no zero-point energy; products apart; closed-shell steps only; ±0.6 kcal/mol)

reaction energy in kcal/mol
NC1CC(=O)CCN1 → N.O=C1CC=NCC1: 13.5
CNOC(N)CO → CNO/C=C/O.N: 24.3
CC(N)(O)C#CCN → CC(=O)C#CCN.N: 6.2
C[C@]1(CCl)CCC[C@@H]1N → CC1(CCl)C=CCC1.N: 13.2
C=C=CC(C)(C)C(N)CC → C=C=CC(C)(C)/C=C/C.N: 13.9
CC/C(SN)=C(\C)N → CCC(=S)C(C)=N.N: 5.0
CC1=CC[C@](N)(O)[C@@]1(N)O → CC1=CC=C(O)C1(N)O.N: 25.2
CC1=CC[C@](N)(O)[C@@]1(N)O → CC1=CCC(=O)C1(N)O.N: 12.0
CCOC(N)O → CCOC=O.N: -1.4
CCC(CN)=C(N)N → C=C(CC)C(=N)N.N: 4.7
C=CC(N)(O)C(F)=C=CC → C=CC(=O)C(F)=C=CC.N: 5.3
C[C@H](C1=NC1)[C@@H](C)C(C)(C)N → CC(C)=C(C)C(C)C1=NC1.N: 14.1